Substituent effects on [R]CCCl with hydroxide (loss of chloride), computed (gas phase, no zero-point energy; relative to the pair in contact; lowest routes found)

R = trimethylsilyl: C[Si](C)(C)CCCl.[OH-] → C=C[Si](C)(C)C.O.[Cl-]

barrier, kJ/mol
N#Cc1ccc(CCCl)cc1.[OH-] → C=Cc1ccc(C#N)cc1.O.[Cl-]: 21 ± 4
COc1ccc(CCCl)cc1.[OH-] → C=Cc1ccc(OC)cc1.O.[Cl-]: 27 ± 4
C[Si](C)(C)CCCl.[OH-] → C=C[Si](C)(C)C.O.[Cl-]: 15 ± 2
CC(C)(C)CCCl.[OH-] → C=CC(C)(C)C.O.[Cl-]: 23 ± 2
CN(C)CCCl.[OH-] → C=CN(C)C.O.[Cl-]: 28 ± 2
ClCCc1ccncc1.[OH-] → C=Cc1ccncc1.O.[Cl-]: 19 ± 3
C#CCCCl.[OH-] → C#CC=C.O.[Cl-]: 3 ± 2